Isomers, calculated energies in kJ/mol (electronic energies, gas phase; best shapes found; ±3 kJ/mol)

isomer,energy
CC[C@H]1BS[C@H](CO)[C@H]1C,0
CCC(BS)/C(C)=C/CO,81
CC[C@H](BS)[C@@H](C)[C@@H]1CO1,128